Calculated start, saddle point and product (gas phase, electronic energies; from a machine-learned potential, ±1.9 kJ/mol)

C[BH-](C)[SH+]CO → CB(C)SCO.[H][H] (loss of hydrogen)

Reactant (Å):
C 1.281 -0.305 -1.710
S 0.593 -1.068 -0.203
O 2.197 -1.122 -2.369
H 1.792 0.604 -1.411
H 0.409 -0.051 -2.312
H 1.741 -1.068 0.487
H 1.734 -1.875 -2.744
C -0.604 0.070 2.191
B -0.380 0.555 0.683
C -1.700 0.726 -0.211
H -1.268 -0.795 2.270
H -1.083 0.883 2.743
H 0.317 -0.167 2.729
H 0.465 1.406 0.530
H -2.347 -0.156 -0.191
H -1.518 0.985 -1.257
H -2.286 1.549 0.207

Transition state (Å), 86 kJ/mol above it:
C 0.870 -0.700 -1.837
S 0.608 -1.269 -0.116
O 1.935 -1.365 -2.457
H 1.127 0.355 -1.813
H -0.066 -0.828 -2.379
H 1.141 0.113 0.493
H 1.703 -2.290 -2.559
C -0.656 -0.064 2.215
B -0.213 0.410 0.768
C -1.209 1.170 -0.203
H -1.527 -0.718 2.145
H -0.940 0.795 2.826
H 0.118 -0.608 2.758
H 0.889 1.091 0.880
H -2.075 0.536 -0.406
H -0.784 1.467 -1.161
H -1.577 2.077 0.279

Product (Å), at -41 kJ/mol:
C 0.910 -0.714 -1.857
S 0.781 -1.194 -0.094
O 1.737 -1.609 -2.547
H 1.380 0.262 -1.926
H -0.093 -0.671 -2.277
H 1.858 1.704 1.053
H 1.336 -2.480 -2.512
C -0.846 -0.392 2.098
B -0.527 -0.176 0.576
C -1.335 0.874 -0.268
H -1.914 -0.578 2.238
H -0.629 0.532 2.640
H -0.290 -1.200 2.571
H 1.703 2.427 1.129
H -2.297 0.427 -0.539
H -0.863 1.210 -1.188
H -1.570 1.750 0.338

Bond lengths, start to saddle to product (Å; atoms in order): S2-H6 1.34, 1.60, 3.30; B9-H14 1.21, 1.30, 3.47; H6-H14 2.78, 1.08, 0.74


CNCOOOO → C=NC.OOOO

Reactant (Å):
C 0.932 1.501 0.679
N -0.483 1.497 0.332
C -1.064 0.226 0.154
O -0.447 -0.430 -0.993
O -1.019 -1.740 -1.084
O -0.277 -2.563 -0.217
O 0.933 -2.906 -0.891
H 1.239 2.521 0.900
H 1.580 1.101 -0.104
H 1.071 0.907 1.581
H -0.685 2.109 -0.444
H -2.130 0.308 -0.045
H -0.883 -0.398 1.029
H 1.449 -2.099 -0.755

Transition state (Å), 184 kJ/mol above it:
C 1.175 1.396 0.943
N -0.196 1.113 0.562
C -1.010 0.413 1.275
O -0.803 -0.677 -0.770
O -1.378 -1.456 -1.783
O -0.596 -2.650 -1.874
O 0.686 -2.245 -2.382
H 1.382 2.453 0.797
H 1.847 0.809 0.324
H 1.318 1.139 1.988
H -0.434 1.064 -0.444
H -1.998 0.220 0.900
H -0.708 0.100 2.265
H 0.928 -1.642 -1.660

Product (Å), at 31 kJ/mol:
C 0.941 0.901 0.770
N -0.267 0.115 0.949
C -0.876 0.206 2.056
O -1.442 -1.017 -1.289
O -0.937 -0.064 -2.227
O 0.058 -0.712 -2.972
O 1.229 -0.802 -2.148
H 0.819 1.530 -0.108
H 1.772 0.228 0.566
H 1.170 1.515 1.645
H -1.010 -0.685 -0.462
H -1.785 -0.366 2.208
H -0.521 0.840 2.870
H 1.063 -1.650 -1.716

Bond lengths, start to saddle to product (Å; atoms in order): N2-H11 1.01, 1.04, 1.78; C3-O4 1.46, 2.33, 3.61; O4-H11 2.61, 1.81, 0.99